[1,3] shift of a group, calculated (gas phase, no zero-point energy; closed-shell steps only)

(barrier, reaction energy; kcal/mol)
COCC(=[OH+])O[B-](F)(F)F | COCC(O)(F)OB(F)F | 32.8 ± 0.7 | 19.3 ± 0.7
O=C=C(S)NO | N=C(S)C(=O)O | 33.3 ± 0.5 | -67.5 ± 0.4
C=C(C#N)C(C)(N)OC | COC/C(C#N)=C(\C)N | 51.8 ± 0.6 | -6.1 ± 0.6
OC1(N=C=S)CCC1 | OC1=NC(=S)CCC1 | 57.6 ± 0.6 | -20.8 ± 0.6
C[C@H]1OC(Br)=C[C@@H]1O | C[C@@H]1C=C[C@](O)(Br)O1 | 63.8 ± 0.6 | -9.0 ± 0.6
N#C/C=C/OC(F)(F)F | N#CC(C=O)C(F)(F)F | 87.4 ± 2.1 | -1.5 ± 0.6